Easiest reactions found, calculated (gas phase, no zero-point energy; relative to separate molecules; products apart, ions in contact; closed-shell steps only; from a machine-learned potential)

Start: CC(C)=C1CSCC(Br)C1=S
  CC1(C)SC2=C1CSCC2Br   barrier 29.9 ± 0.8 kcal/mol, energy change -2.9 ± 0.8 kcal/mol  (ring closure (ring of 4))
  C=C(C(=S)C(Br)C=S)C(C)C   barrier 55.4 ± 0.8 kcal/mol, energy change +20.8 ± 0.8 kcal/mol
  C=C(C)[C@@]12CSC[C@@H](Br)[C@@H]1S2   barrier 57.7 ± 2.1 kcal/mol, energy change +0.9 ± 0.8 kcal/mol
  C[C@@H]1CSC2=C1CSC[C@@H]2Br   barrier 66.0 ± 0.8 kcal/mol, energy change -18.0 ± 0.8 kcal/mol

* * *

Start: CCCC#CB(O)S
  C=C.C=C=CB(O)S   barrier 61.1 ± 0.6 kcal/mol, energy change +29.8 ± 0.6 kcal/mol  (loss of ethylene)
  OB(S)C1=CCCC1   barrier 85.5 ± 0.6 kcal/mol, energy change -21.9 ± 0.6 kcal/mol

* * *

Start: CC(CBr)N=O.N#CC1=C2NC12
  C/C(CBr)=N\[O-].N#CC1=C[NH+]=C1   barrier 12.2 ± 2.2 kcal/mol, energy change -27.6 ± 2.2 kcal/mol
  C[C@@H](CBr)N1O[C@]12NC=C2C#N   barrier 15.6 ± 0.9 kcal/mol, energy change -73.3 ± 0.9 kcal/mol

* * *

Start: CNC1=C(Cl)NCC1(C)C
  CNC1(C(=N)Cl)CC1(C)C   barrier 58.7 ± 2.1 kcal/mol, energy change +7.5 ± 0.7 kcal/mol  ([1,3] shift of a group)
  C/N=C1/C(Cl)NCC1(C)C   barrier 68.3 ± 0.7 kcal/mol, energy change -6.4 ± 0.7 kcal/mol  ([1,3] hydrogen shift)
  C.CNC1=C(C)CN=C1Cl   barrier 71.9 ± 0.7 kcal/mol, energy change +4.5 ± 0.7 kcal/mol  (loss of methane)
  CNC1(Cl)C=NCC1(C)C   barrier 75.7 ± 2.1 kcal/mol, energy change -7.4 ± 0.7 kcal/mol
  CN=C=C(Cl)NCC(C)C   barrier 106.8 ± 0.7 kcal/mol, energy change +26.0 ± 0.7 kcal/mol